Isomers, calculated energies in kJ/mol (gas phase, no zero-point energy; best shapes found; from a machine-learned potential, ±2 kJ/mol)

O=C=C=C1C=C[SiH2]1  0
O=C=C=C=C1C[SiH2]1  80
O=C=C=C1[C@H]2[SiH2][C@@H]12  104
[O+]#C/C=C1/[C@H]2[SiH-][C@@H]12  124

CC/C(=N/C)C(C)=O  0
C=C(O)/C(CC)=N\C  40
C=N/C(CC)=C(\C)O  41
C=C(O)/C(=C\C)NC  45
C/N=C1/[C@@H](C)[C@@]1(C)O  130

CCC/C(C)=N/OBS  0
CC/C=C(/C)N(O)BS  77
C=C(CCC)N(O)BS  81
CCCC1(C)ON1BS  121

BC(=C=NC)C(C)C  0
B/C(C=C(C)C)=N\C  25
BC(=C=C(C)C)NC  61